Computed reactions, easiest found (gas phase, no zero-point energy; products apart; ±0.8 kcal/mol)

product, barrier, reaction energy (kcal/mol)

CO[SiH2]B(O)O
CO[SiH]1OB1O.[H][H]	54	24  (loss of hydrogen)
CO[SiH3].O=BO	62	19
COB(O)[SiH2]O	84	0

* * *

NC(=O)CO[SiH2]c1ccccc1
N[C@H]1CO[Si@@H](c2ccccc2)O1	44	-21
N=C(O)CO[SiH2]c1ccccc1	48	12  ([1,3] hydrogen shift)
N=C1CO[SiH2][C@H]2C=CC=C[C@@H]2O1	80	48
O=C1CO[SiH2][C@H]2C=CC=C[C@@H]2N1	86	29
CO[SiH2]c1ccccc1.N=C=O	95	19  (loss of isocyanic acid)